Computed activation energies (gas phase, no zero-point energy; closed-shell steps only; machine-learned potential)

CCC(Cl)(Br)/C=N/C
1. C/C=C(Cl)/C=[NH+]/C.[Br-]; barrier 48.0 ± 0.6 kcal/mol  (loss of bromide)
2. Br.C=N/C=C(/Cl)CC; barrier 51.6 ± 2.1 kcal/mol  (loss of hydrogen bromide)
3. CCC(Br)=C=NC.Cl; barrier 66.7 ± 0.6 kcal/mol  (loss of hydrogen chloride)
4. C/N=C/C(C)(Cl)CBr; barrier 72.9 ± 0.6 kcal/mol
5. C/N=C/C(C)(Br)CCl; barrier 76.8 ± 0.6 kcal/mol


COC[C@](C)(S)[C@H](C)O
1. C=CC(C)(S)COC.O; barrier 73.0 ± 0.6 kcal/mol  (loss of water)
2. COC[C@H](C)[C@@](C)(O)S; barrier 74.1 ± 0.7 kcal/mol
3. CCO.COCC(C)=S; barrier 76.5 ± 0.6 kcal/mol  (loss of ethanol)
4. CC=O.COCC(C)S; barrier 92.5 ± 0.6 kcal/mol  (loss of acetaldehyde)
5. C.COCC(=S)C(C)O; barrier 93.0 ± 0.7 kcal/mol  (loss of methane)


CO[C@](C)(CN)[C@H](C)Br
1. C=C(CN)C(C)Br.CO; barrier 68.3 ± 0.6 kcal/mol  (loss of methanol)


C=CC1=NNC1
1. C=CC(=C)N=N; barrier 32.5 ± 0.4 kcal/mol  (ring opening)
2. C=CC#N.C=N; barrier 43.2 ± 2.1 kcal/mol  (retro-[2+2] cycloaddition)
3. C=CC1[CH-][NH+]=N1; barrier 52.8 ± 0.4 kcal/mol  ([1,2] hydrogen shift)
4. C1=C2CNN2C1; barrier 55.1 ± 0.4 kcal/mol  (ring closure (ring of 4))
5. C=C=C1CNN1; barrier 83.2 ± 0.4 kcal/mol  ([1,3] hydrogen shift)
6. C/C=C1/CN=N1; barrier 86.9 ± 0.5 kcal/mol  ([1,5] hydrogen shift)